Loss of hydrogen chloride: 6 computed examples (gas phase, electronic energies; products apart; closed-shell steps only; machine-learned potential, ±0.6 kcal/mol)

(reaction energy; kcal/mol)
OC1=CC1(F)Cl | Cl.O=C1C=C1F | +10
C=NC1(Cl)CCO1 | C=NC1=CCO1.Cl | +23
CN([SiH3])CC#CC(C)(O)Cl | C=C(O)C#CCN(C)[SiH3].Cl | +17
CC(C)(O)CC(Cl)C(C)(C)Cl | CC(C)=C(Cl)CC(C)(C)O.Cl | +17
Cl/C(Br)=C(/Cl)C1CN1 | Cl.Cl/C(Br)=C1\C2CN12 | +39
CO[SiH](CBr)C1(Cl)CCC1 | CO[Si](CBr)=C1CCC1.Cl | +48